Partners for C#CC1=CC1: lowest computed barriers found (gas phase, electronic energies; relative to separate molecules; machine-learned potential)

barrier and reaction energy in kJ/mol
ozone → C#C[C@]12C[C@H]1OOO2   0 ± 1   -300 ± 1
dimethylborane → CB(C)/C=C/C1=CC1   28 ± 3   -217 ± 2
nitrone → C#C[C@]12C[C@H]1CN(C)O2   30 ± 3   -216 ± 3
formonitrile oxide → C1=C(c2ccno2)C1   52 ± 2   -339 ± 2
hydrazine → [CH-]=C=C1CC1[NH2+]N   86 ± 2   +66 ± 2
hydrogen bromide → C#CC(=C)CBr   88 ± 9   -214 ± 2
1,3-butadiene → C1=CCC(C2=CC2)=CC1   93 ± 2   -263 ± 2
phenol → C#C[C@]12C[C@H]1[C@@H]1C=C[C@H]2C(O)=C1   94 ± 2   -82 ± 2
methylamine → [CH-]=C=C1CC1[NH2+]C   96 ± 2   +64 ± 2
N,N-dimethylvinylamine → CN(C)[C@H]1CC=C=C2C[C@@H]21   108 ± 3   -92 ± 3
methanethiol → C=C=C1CC1SC   129 ± 2   -163 ± 2
hydrogen sulfide → C=C=C1CC1S   158 ± 2   -147 ± 2
methanol → C=C=C1CC1OC   169 ± 1   -128 ± 1